Isomers by computed energy, kcal/mol (electronic energies, gas phase; best shapes found; ±0.6 kcal/mol)

| isomer | energy |
|---|---|
| CC1(C)CCS[SiH2]1 | 0.0 |
| CC(C)([SiH3])/C=C/S | 40.5 |
| CC(C)([SiH3])CC=S | 41.4 |
| C[C@@]1([SiH3])C[C@@H](S)C1 | 43.8 |
| CC1(C)C[CH-][SH+][SiH2]1 | 68.2 |

| isomer | energy |
|---|---|
| C=NNCC(=O)OC | 0.0 |
| C/N=N\CC(=O)OC | 9.1 |
| C/N=N\C=C(\O)OC | 26.8 |
| C=NN1CC1(O)OC | 35.3 |

| isomer | energy |
|---|---|
| CC(C(N)=O)C(C)(C)C | 0.0 |
| CCC(C)(C)CNC=O | 9.1 |
| C[C@H]1[C@H](O)NCC1(C)C | 17.1 |
| CC(C=O)C(C)(C)CN | 25.2 |
| C[C@H]1COC[C@]1(C)CN | 28.0 |
| C/C(=C\O)C(C)(C)CN | 32.5 |

| isomer | energy |
|---|---|
| OC1CCPC1 | 0.0 |
| CC(=O)CCP | 5.1 |
| C=C(O)CCP | 16.5 |

| isomer | energy |
|---|---|
| CC(C)C(C)(N)C#N | 0.0 |
| C[C@H]1CC(=N)[C@]1(C)N | 18.5 |
| C[C@H]1CN[C][C@]1(C)N | 37.8 |

| isomer | energy |
|---|---|
| C=NNCCl | 0.0 |
| CN/N=C/Cl | 2.9 |
| C/N=N/CCl | 3.4 |